Computed barriers for different R in [R]C1CN1 with 1,3-butadiene (addition) (electronic energies, gas phase; relative to separate molecules; closed-shell steps only; lowest routes found; from a machine-learned potential, ±0.03 eV)

R = methyl: C=CC=C.CC1CN1 → C/C=C\C[C@H]1N[C@@H]1C

barrier, reaction energy (eV)
R = formyl, 2.44, -1.06
R = dimethylphosphino, 2.45, -1.06
R = oxiranyl, 2.54, -1.04
R = methyl, 2.59, -1.05
R = hydroxymethyl, 2.64, -0.99